Calculated relative energies of isomers, kcal/mol (gas phase, no zero-point energy; best shapes found; ±0.8 kcal/mol)

CC1(C)CCB(N)C(CS)=N1  0
CC1(C)CCB(N)C(C[S-])=[NH+]1  10
C=C(C)/N=C(/CS)B(N)CC  18
CC(C)(CCBN)/N=C1/CS1  33
CC(C)(CCB=N)/N=C/CS  34
CCC(C)(C)/N=C(\B=N)CS  36

C[C@@]12CC[C@]1(C)NCS2  0
C=C(CCCN)C(C)=S  11
C[C@@]12CC[C@H]1CNCS2  15
C=C1CCC1(C)SCN  21